Isomers, calculated energies in kcal/mol (electronic energies, gas phase; best shapes found; ±0.5 kcal/mol)

isomer,energy
O=C1SCCC1Cl,0.0
OC1=C(Cl)CCS1,17.0
O=C/C(Cl)=C/CS,27.0
O=C=C(Cl)CCS,36.1

isomer,energy
C=C(CF)CNC=O,0.0
NC1C/C(=C/F)CO1,9.6
C=C1CO[C@H](N)[C@H]1F,13.9
C=C(CF)COC=N,16.5